Calculated reactions, lowest barriers found (electronic energies, gas phase; products apart; from a machine-learned potential, ±0.6 kcal/mol)

{
 "reactant": "C/C(C=C=CN)=C/O",
 "reactions_kcal_mol": [
  {
   "product": "C/C(C=O)=C/C=C\\N",
   "reaction_energy": -24,
   "barrier": 15,
   "type": "[1,5] hydrogen shift"
  },
  {
   "product": "C/C(C=O)=C\\C=C/N",
   "reaction_energy": -27,
   "barrier": 60,
   "type": "[1,5] hydrogen shift"
  },
  {
   "product": "C#CC=N.C/C=C/O",
   "reaction_energy": 30,
   "barrier": 70
  },
  {
   "product": "CC(C=O)C=C=CN",
   "reaction_energy": -1,
   "barrier": 72,
   "type": "[1,3] hydrogen shift"
  }
 ]
}